Computed activation energies (gas phase, no zero-point energy; relative to separate molecules; closed-shell steps only)

CC(F)(Cl)O[CH3:1].NOC(N)=[C:2]=S>>CC(F)(Cl)[O+]=[CH2:1].NO/C(N)=[CH:2]/[S-]
broken C1-H3; formed H3-C2
activation energy 34.5 ± 2.2 kcal/mol


C/[CH:1]=C/[C:2](C)(C)[CH2:3][OH:4]>>C[CH2:1]C=[C:2](C)C.[CH2:3]=[O:4]
broken C2-C3, O4-H5; formed C1-H5
activation energy 46.4 ± 0.3 kcal/mol

CC(C)(C[OH:3])/[CH:2]=[CH:1]/C>>CC1(C)C[O:3][CH:1](C)[CH2:2]1
broken O3-H4; formed C1-O3, C2-H4
activation energy 72.5 ± 0.3 kcal/mol

CC(C)(C[OH:3])/[CH:2]=[CH:1]/C>>CC1(C)C[O:3][CH:2]1[CH2:1]C
broken O3-H4; formed C1-H4, C2-O3
activation energy 72.6 ± 0.3 kcal/mol

C/C=C/[C:1](C)(C)[CH2:2][OH:3]>>C/C=C/[CH:1](C)C.[CH2:2]=[O:3]
broken C1-C2, O3-H4; formed C1-H4
activation energy 97.1 ± 0.3 kcal/mol

C/C=C/[C:1](C)([CH3:2])[CH2:3][OH:4]>>C/C=C/[C:1](C)([CH2:3][CH3:2])[OH:4]
broken C1-C2, C3-O4; formed C1-O4, C2-C3
activation energy 98.9 ± 0.3 kcal/mol

C/C=[CH:1]/[C:2](C)(C)[CH2:3]O>>C/C=[CH:1]/[CH:3](O)[CH:2](C)C
broken C1-C2, C3-H4; formed C1-C3, C2-H4
activation energy 131.7 ± 0.6 kcal/mol


C[C:1]1=C([OH:2])C[SiH2]NC1>>C[CH:1]1CN[SiH2]CC1=[O:2]
broken O2-H3; formed C1-H3
activation energy 59.5 ± 0.6 kcal/mol

C[C:1]1=C(O)[CH2:2][SiH2:3][NH:4]C1>>C[CH:1](C[N:4]=[SiH2:3])C(O)=[CH2:2]
broken C2-Si3, N4-H5; formed C1-H5
activation energy 71.3 ± 0.6 kcal/mol

CC1=C(O)[CH2:1][SiH2:2]N[CH2:3]1>>C/C(C(O)=[CH2:1])=[CH:3]/N[SiH3:2]
broken C1-Si2, C3-H4; formed Si2-H4
activation energy 73.6 ± 0.6 kcal/mol

CC1=C(O)[CH2:1][SiH2][NH:2][CH2:3]1>>CC(/C(O)=[CH:1]\[SiH2][NH2:2])=[CH2:3]
broken C1-H4, N2-C3; formed N2-H4
activation energy 75.5 ± 0.6 kcal/mol

CC1=[C:1]([OH:2])[CH2:3][SiH2]NC1>>CC(CN[SiH2][CH3:3])=[C:1]=[O:2]
broken C1-C3, O2-H4; formed C3-H4
activation energy 82.1 ± 0.6 kcal/mol


C=CS/[CH:3]=C\[SH:4].CNO[C:1](C)=[O:2]>>C=CS[C@@H:3](C=[S:4])[C@:1](C)(ONC)[OH:2]
broken S4-H5; formed C1-C3, O2-H5
activation energy 31.7 ± 0.9 kcal/mol

C=CS/[CH:3]=C\[SH:4].CNO[C:1](C)=[O:2]>>C=CS[C@@H:3](C=[S:4])[O:2][C@H:1](C)ONC
broken S4-H5; formed C1-H5, O2-C3
activation energy 56.5 ± 0.8 kcal/mol


CN(S)C(F)[NH2:1].N=[C:2]=C1COC1>>CN(S)C(F)[NH2+:1][C:2]([NH-])=C1COC1
formed N1-C2
activation energy 27.6 ± 0.8 kcal/mol

N=[C:2]=[C:3]1COC1.NC(F)N(S)[CH3:1]>>N=[CH:2][C:3]1([CH2:1]N(S)C(N)F)COC1
broken C1-H4; formed C1-C3, H4-C2
activation energy 49.7 ± 0.8 kcal/mol

CN(S)C(F)[NH2:1].N=[C:2]=[C:3]1COC1>>CN(S)C(F)[NH:1][C:2](=N)[CH:3]1COC1
broken N1-H4; formed N1-C2, H4-C3
activation energy 51.3 ± 0.8 kcal/mol


C[C@H:1]1[CH2:2][O:3]C=C[C@:4]1(Br)C#N>>C[CH:1]=[CH2:2].N#C/[C:4](Br)=C/C=[O:3]
broken C1-C4, C2-O3
activation energy 64.6 ± 0.7 kcal/mol

C[C@@H:1]1[C@@](Br)(C#N)[CH:4]=C[O:3][CH2:2]1>>C[C:1](C(Br)(C#N)[CH2:4]C=[O:3])=[CH2:2]
broken C1-H5, C2-O3; formed C4-H5
activation energy 78.5 ± 0.7 kcal/mol

Br[C@:3]1(C#[N:4])C=COC[C@@H:2]1[CH3:1]>>Br[C:3](=C=[NH:4])/C=C\OC[CH:2]=[CH2:1]
broken C1-H5, C2-C3; formed N4-H5
activation energy 79.1 ± 0.7 kcal/mol

C[C@@H:1]1[C@@](Br)(C#N)C=C[O:3][CH2:2]1>>C[C:1](C(Br)(C#N)/C=C\[OH:3])=[CH2:2]
broken C1-H4, C2-O3; formed O3-H4
activation energy 80.9 ± 0.7 kcal/mol

C[C@@H]1[C@@](Br)(C#N)[CH:3]=[CH:2]O[CH2:1]1>>C[C@@H]1[C@@](Br)(C#N)[C@H:3]2[C@@H:1]1O[CH2:2]2
broken C1-H4; formed C1-C3, C2-H4
activation energy 93.0 ± 2.1 kcal/mol


CSC(=O)[N:1]1N[CH2:2]1>>CS/C([O-])=[N:1]/[NH+]=[CH2:2]
broken N1-C2
activation energy 42.7 ± 0.5 kcal/mol


CC1C[CH:2]=[N:3]N1.OPCC[SH:1]>>C[C@@H]1C[C@@H:2]([S:1]CCPO)[NH:3]N1
broken S1-H4; formed S1-C2, H4-N3
activation energy 34.7 ± 0.8 kcal/mol


C/[CH:1]=C(\Br)[CH:2](C)[S:3]C=[C:4](C)C>>C[CH:1](/C(Br)=[CH:2]\C)[C:4](C)(C)C=[S:3]
broken C2-S3; formed C1-C4
activation energy 32.0 ± 0.8 kcal/mol

C/C=C(\Br)[CH:1]([CH3:2])[S:3]C=[C:4](C)C>>C/C=C(\Br)[CH:1]=[CH2:2].C[CH:4](C)C=[S:3]
broken C1-S3, C2-H5; formed C4-H5
activation energy 48.0 ± 0.8 kcal/mol


O[C:2]1(C#[CH:1])CCBC=[C:3]1[SH:4]>>O[C:2](=C=[CH2:1])CCBC=[C:3]=[S:4]
broken C2-C3, S4-H5; formed C1-H5
activation energy 43.9 ± 0.7 kcal/mol

O[C:3]1([C:2]#[CH:1])C(S)=[CH:6][BH:5]C[CH2:4]1>>O[C:3]1=[C:2]2[CH:1]([BH:5]C[CH2:4]2)[CH:6]=C1S
broken C3-C4, B5-C6; formed C1-B5, C1-C6, C2-C4
activation energy 54.7 ± 0.7 kcal/mol

SC1=CBCCC1([C:2]#[CH:1])[OH:3]>>SC1=CBCCC12[C:2](=[CH2:1])[O:3]2
broken O3-H4; formed C1-H4, C2-O3
activation energy 71.4 ± 0.7 kcal/mol


C[CH:1]1CC[N:2]1[O:3]C#[N:4]>>C(=[O:3])=[NH:4].C[C:1]1=[N:2]CC1
broken C1-H5, N2-O3; formed N4-H5
activation energy 18.6 ± 0.6 kcal/mol

CC1C[CH2:1][N:2]1[O:3]C#[N:4]>>C(=[O:3])=[NH:4].CC1C[CH:1]=[N:2]1
broken C1-H5, N2-O3; formed N4-H5
activation energy 19.0 ± 0.6 kcal/mol

C[CH:1]1[CH2:2]C[N:3]1[O:4]C#[N:5]>>C/[CH:1]=[N:3]/C[CH2:2][N:5]=C=[O:4]
broken C1-C2, N3-O4; formed C2-N5
activation energy 53.7 ± 0.6 kcal/mol


CC([C:1]#C[NH2:2])[C:3]#[C:4]N>>CC1[C:1](=C=[NH:2])/[C:3]1=[CH:4]/N
broken N2-H5; formed C1-C3, C4-H5
activation energy 44.5 ± 0.6 kcal/mol

C[CH:1](C#C[NH2:2])[C:3]#CN>>C[CH:1]=C=C=[NH:2].NC#[CH:3]
broken C1-C3, N2-H4; formed C3-H4
activation energy 62.4 ± 0.6 kcal/mol

CC(C#CN)[C:1]#C[NH2:2]>>CC(C#CN)[CH:1]=C=[NH:2]
broken N2-H3; formed C1-H3
activation energy 74.3 ± 0.6 kcal/mol

C[CH:1](C#CN)C#C[NH2:2]>>C[C:1](=C=C=[NH:2])C#CN.[H:3][H:4]
broken C1-H3, N2-H4; formed H3-H4
activation energy 82.0 ± 0.6 kcal/mol